Isomers by computed energy, eV (electronic energies, gas phase; best shapes found)

| isomer | energy |
|---|---|
| CC1(C)C=C(N)CC1 | 0.00 |
| C=C(C)/C=C(\N)CC | 0.60 ± 0.02 |
| C=C/C(N)=C\C(C)C | 0.76 ± 0.02 |
| CC(C)=CC1(N)CC1 | 1.21 ± 0.02 |
| CC(C)=CC1([NH3+])[CH-]C1 | 4.30 ± 0.02 |

| isomer | energy |
|---|---|
| COC(=N)C(C)OC=N | 0.00 |
| COC1=NNCOC1C | 0.96 ± 0.03 |
| C=N/N=C(/OC)C(C)O | 1.09 ± 0.03 |
| C=C/C(=N\NCO)OC | 1.38 ± 0.03 |

| isomer | energy |
|---|---|
| C[C@@H](N)[C@H]1[NH+]=C=C([O-])O1 | 0.00 |
| CC(N)/C=[NH+]/C([O-])=C=O | 0.95 ± 0.09 |
| C[C@@H](N)[C@H]1NC(=C=O)O1 | 1.29 ± 0.03 |

| isomer | energy |
|---|---|
| CCC(=[OH+])c1ccccc1 | 0.00 |
| CC(=[OH+])Cc1ccccc1 | 0.17 ± 0.02 |
| [OH+]=CCCc1ccccc1 | 0.73 ± 0.02 |
| CC(O)[CH+]c1ccccc1 | 0.98 ± 0.02 |
| C/C([OH2+])=C\c1ccccc1 | 1.54 ± 0.02 |

| isomer | energy |
|---|---|
| C/C(Cc1ccccc1)=[O+]\[SiH3] | 0.00 |
| c1ccc(CC2C[SiH2][OH+]2)cc1 | 0.07 ± 0.03 |
| [OH+]=C(C[SiH3])Cc1ccccc1 | 0.57 ± 0.03 |
| O=C(C[SiH3])CC1=CCC=C[CH+]1 | 1.68 ± 0.03 |
| O/C(=C\C1C=C[CH+]C=C1)C[SiH3] | 2.52 ± 0.03 |

| isomer | energy |
|---|---|
| CC(=O)NCC(C)O | 0.00 |
| CC(=O)OC(C)CN | 0.15 ± 0.02 |
| C[C@@H]1CN[C@@](C)(O)O1 | 0.48 ± 0.02 |
| C=C(O)OC(C)CN | 1.34 ± 0.02 |